Easiest reactions found, calculated (gas phase, electronic energies; relative to the pair in contact; products in contact; from a machine-learned potential)

reaction, barrier, reaction energy (kJ/mol)
C=[N+]([O-])[O-].COOCc1ccc(F)cc1 >> COC([O-])c1ccc(F)cc1.C[N+](=O)[O-]  100 ± 5  -265 ± 4
C=[N+]([O-])[O-].COOCc1ccc(F)cc1 >> [CH2-]N1O[C@@H]2C(COOC)=CC=C(F)[C@@H]2O1  305 ± 5  +304 ± 5
C=[N+]([O-])[O-].CC(Br)P(C)C >> C=[N+]([O-])OC(C)P(C)C.[Br-]  79 ± 4  -24 ± 3
C=[N+]([O-])[O-].CC(Br)P(C)C >> CC(C[N+](=O)[O-])P(C)C.[Br-]  85 ± 3  -136 ± 3
C=[N+]([O-])[O-].CC(Br)P(C)C >> C=CP(C)C.C[N+](=O)[O-].[Br-]  118 ± 3  -86 ± 4
C=[N+]([O-])[O-].CC(Br)P(C)C >> C[N+](=O)[O-].[CH2-]P(C)C(C)Br  141 ± 3  +129 ± 3
C=[N+]([O-])[O-].CC(Br)P(C)C >> C=N[O-].CC(Br)P(C)(C)=O  259 ± 9  -107 ± 3